Calculated reactions, lowest barriers found (gas phase, no zero-point energy; products apart; machine-learned potential)

reaction, barrier, reaction energy (eV)
OC1(Br)CO1 >> Br.O=C1CO1  1.26 ± 0.02  +0.28 ± 0.02
OC1(Br)CO1 >> O=C(O)CBr  1.64 ± 0.02  -1.74 ± 0.02
OC1(Br)CO1 >> O=C(Br)CO  1.65 ± 0.02  -1.18 ± 0.02
OC1(Br)CO1 >> COC(=O)Br  2.82 ± 0.02  -1.32 ± 0.02
CCC1=C(Cl)CNO1 >> CCC(=O)C1(Cl)CN1  1.44 ± 0.09  -1.17 ± 0.02